Calculated reactions (gas phase, no zero-point energy; relative to separate molecules; products apart, ions in contact; machine-learned potential)

N[C:1](N)(SN=S)[Br:2] → N[C:1](=[NH2+])SN=S.[Br-:2] (dissociation): broken C1–Br2; barrier 10 ± 2 kcal/mol   ΔE -8 ± 2 kcal/mol

---

C=NC(N=[CH2:2])=[CH2:1] → C=NC1=N[CH2:2][CH2:1]1 (ring closure (ring of 4)): formed C1–C2; barrier 37 ± 1 kcal/mol   ΔE 0 ± 1 kcal/mol

C=[C:3](N=[CH2:4])[N:2]=[CH2:1] → C=[C:3]=N[CH3:4].[CH:1]#[N:2] (loss of hydrogen cyanide): broken C1–H5, N2–C3; formed C4–H5; barrier 49 ± 1 kcal/mol   ΔE 10 ± 1 kcal/mol

C=C(N=[CH2:1])[N:2]=C → C=C1[N-][CH2:1][N+:2]1=C (ring closure (ring of 4)): formed C1–N2; barrier 53 ± 1 kcal/mol   ΔE 46 ± 1 kcal/mol

C=NC(N=[CH2:1])=[CH2:2] → C=N/C(=N\[CH:1])[CH3:2] ([1,4] hydrogen shift): broken C1–H3; formed C2–H3; barrier 55 ± 1 kcal/mol   ΔE 25 ± 1 kcal/mol

---

CC1=CC=N[CH:1](C)[O:2]1 → CC(/C=C\N=[CH:1]\C)=[O:2] (ring opening): broken C1–O2; barrier 18 ± 1 kcal/mol   ΔE 8 ± 1 kcal/mol

C[C:1]1=CC=N[CH:2](C)O1 → C[CH:1]1C=CN=[C:2](C)O1 ([1,5] hydrogen shift): broken C2–H3; formed C1–H3; barrier 47 ± 1 kcal/mol   ΔE -2 ± 1 kcal/mol

C[C:1]1=CC=[N:2]C([CH3:3])O1 → C[C@@H:1]1C=C[N:2]2[C@H](O1)[CH2:3]2 (rearrangement): broken C3–H4; formed C1–H4, N2–C3; barrier 76 ± 2 kcal/mol   ΔE 32 ± 1 kcal/mol

---

C[C:2](C)(C#[CH:1])[C:3](C=O)=[NH:4] → C[C:2](C)=C=[CH2:1].O=C[C:3]#[N:4] (fragmentation): broken C2–C3, N4–H5; formed C1–H5; barrier 45 ± 1 kcal/mol   ΔE 14 ± 1 kcal/mol

C#CC(C)(C)[C:1](=[NH:2])[CH:3]=O → C#CC(C)(C)[C:1][NH2:2].[O+]#[C-:3] (loss of carbon monoxide): broken C1–C3, C3–H4; formed N2–H4; barrier 59 ± 1 kcal/mol   ΔE 39 ± 1 kcal/mol

---

CC/C([O:1][NH:2][CH3:3])=[C:4](/F)Cl → CCC(=[O:1])[CH:4](F)Cl.[NH:2]=[CH2:3] (fragmentation): broken O1–N2, C3–H5; formed C4–H5; barrier 24 ± 1 kcal/mol   ΔE -34 ± 1 kcal/mol

---

C[C@:1]1([SiH2:2]O)[C@H](CO)C[O:3]1 → C[C@H:1]1[C@H](CO)C[O:3][Si@H:2]1O (rearrangement): broken C1–O3, Si2–H4; formed C1–H4, Si2–O3; barrier 36 ± 1 kcal/mol   ΔE -61 ± 1 kcal/mol

C[C@:1]1([SiH2:2]O)[C@H](CO)C[O:3]1 → C[C@@H:1]1[C@H](CO)C[O:3][Si@H:2]1O (rearrangement): broken C1–O3, Si2–H4; formed C1–H4, Si2–O3; barrier 41 ± 1 kcal/mol   ΔE -59 ± 1 kcal/mol

OC[C@@H]1C[O:3][C@:2]1([SiH2]O)[CH3:1] → OCC(C[OH:3])[C:2]([SiH2]O)=[CH2:1] (rearrangement): broken C1–H4, C2–O3; formed O3–H4; barrier 54 ± 1 kcal/mol   ΔE -14 ± 1 kcal/mol

C[C@:1]1([SiH2:2]O)[C@H](CO)[CH2:4][O:3]1 → C[C@:1]1([O:3][SiH2:2]O)[C@H](CO)[CH2:4]1 (rearrangement): broken C1–Si2, O3–C4; formed C1–C4, Si2–O3; barrier 59 ± 1 kcal/mol   ΔE -33 ± 1 kcal/mol

C[C@@:1]1([SiH2]O)[O:2][CH2:3][C@H:4]1CO → C[C:1]([SiH2]O)=[O:2].OC[CH:4]=[CH2:3] (retro-[2+2] cycloaddition): broken C1–C4, O2–C3; barrier 65 ± 1 kcal/mol   ΔE 5 ± 1 kcal/mol

C[C@@]1([SiH2]O)OC[C@H:1]1[CH2:2][OH:3] → CC1([SiH2]O)OC[C:1]1=[CH2:2].[OH2:3] (loss of water): broken C1–H4, C2–O3; formed O3–H4; barrier 74 ± 1 kcal/mol   ΔE 11 ± 1 kcal/mol

---

NC(=S)[C:2](O)=[O:3].OCCCO[NH2:1] → NC(=S)[C:2](O)([NH:1]OCCCO)[OH:3] (addition): broken N1–H4; formed N1–C2, H4–O3; barrier 28 ± 1 kcal/mol   ΔE -9 ± 1 kcal/mol

NOCCC[OH:1].N[C:2](C(=O)O)=[S:3] → NOCCC[O:1][C:2](N)(C(=O)O)[SH:3] (addition): broken O1–H4; formed O1–C2, H4–S3; barrier 32 ± 1 kcal/mol   ΔE -3 ± 1 kcal/mol

NC(=S)[C:2](=O)[OH:3].OCCCO[NH2:1] → NC(=S)[C:2](=O)[NH:1]OCCCO.[OH2:3] (exchange): broken N1–H4, C2–O3; formed N1–C2, H4–O3; barrier 34 ± 1 kcal/mol   ΔE -13 ± 1 kcal/mol

---

CC[SiH:1](C)F.[SiH3]C(C=[NH:3])=[CH2:2] → CC[Si:1](C)(F)[CH2:2]/C([SiH3])=C\[NH2:3] (addition): broken Si1–H4; formed Si1–C2, H4–N3; barrier 45 ± 1 kcal/mol   ΔE -33 ± 1 kcal/mol

C[SiH](F)[CH2:1]C.[SiH3]C(C=[NH:3])=[CH2:2] → C[Si@H](F)[C@H:1](C)[CH2:2]/C([SiH3])=C\[NH2:3] (addition): broken C1–H4; formed C1–C2, H4–N3; barrier 62 ± 1 kcal/mol   ΔE -21 ± 1 kcal/mol

C=C([SiH3])[CH:2]=[NH:3].CC[SiH](F)[CH3:1] → C=C([SiH3])[C@@H:2]([CH2:1][Si@H](F)CC)[NH2:3] (addition): broken C1–H4; formed C1–C2, H4–N3; barrier 67 ± 1 kcal/mol   ΔE -11 ± 1 kcal/mol